Calculated barriers (gas phase, no zero-point energy; relative to separate molecules)

product, barrier (kcal/mol)

# CC#CBC(C)(C)F
BC#CC.C=C(C)F	32.8 ± 0.6
CC#CB(C)C(C)F	34.5 ± 0.6
C=C(C)BC#CC.F	57.4 ± 0.6  (loss of hydrogen fluoride)
C=C/C=B\C(C)(C)F	67.6 ± 0.6
CC#CB=C(C)C.F	72.9 ± 0.6  (loss of hydrogen fluoride)
CC1=CB1C(C)(C)F	75.6 ± 2.1
# C[C@@H]1CCC[C@@](F)(Br)S1
Br.CC1CCC=C(F)S1	35.9 ± 0.7  (loss of hydrogen bromide)
CC1CCC=C(Br)S1.F	58.0 ± 0.6  (loss of hydrogen fluoride)
C[C@@H]1CC[C@@](F)(CBr)S1	71.1 ± 0.7
C/C=C/CCC(F)(S)Br	72.6 ± 0.6
CC(S)CC/C=C(/F)Br	81.1 ± 2.1
CC(F)CCCC(=S)Br	83.5 ± 0.6
# N/C=C(/CC=O)ON
N/C=C1/CC(O)NO1	32.0 ± 0.6
N[C]/C(=C\CO)ON	50.7 ± 0.6
N/C=C(/C=C/O)ON	66.5 ± 0.6  ([1,3] hydrogen shift)
N=C[C@@]1(ON)C[C@@H]1O	67.2 ± 0.6
# C=C(NC)N(N)CC
CC/[N+]([NH-])=C(/C)NC	38.2 ± 0.6  ([1,4] hydrogen shift)
C=C([N-]C)[NH+](N)CC	46.1 ± 0.6  ([1,3] hydrogen shift)
CCN1NC1(C)NC	66.1 ± 0.6
C=C.C=C(NC)NN	76.3 ± 0.6  (loss of ethylene)
# C=C1C=CC1=O.C=CC(N)=C=O
C=C[C@@]1(N)C[C@@]2(C=CC2=O)C1=O	17.7 ± 0.8  ([2+2] cycloaddition)
C=CC(=[NH2+])C(=O)CC1=CC=C1[O-]	22.6 ± 2.2  (addition)
C=CC1(N)CC2=CC=C2OC1=O	49.6 ± 0.9  ([6+2] cycloaddition)
# C=C=C(CN(C)C)C(=O)CN
C=C/C(C[N+](=C)C)=C(/[O-])CN	41.7 ± 0.8  ([1,5] hydrogen shift)